Calculated relative energies of isomers, kcal/mol (electronic energies, gas phase; best shapes found; ±0.8 kcal/mol)

isomer,energy
CBC1=CC/C(=N/C2CC2)C1,0.0
C=C(C)/N=C(/C)CC#CBC,12.9
C=C(CC#CBC)/N=C/CC,15.9
CB=C[C@H]1CC(C)=N[C@@H]2C[C@H]12,17.3
CBC#CC/C(C)=N\C1CC1,24.4

isomer,energy
CNC(S)(CN)OC,0.0
COC(C)(CN)NS,3.4
CONC(C)(S)CN,26.2
CO[NH2+]C(C)([S-])CN,41.8